Computed reactions and their energies (electronic energies, gas phase; ±0.4 kcal/mol)

O=C/C=C\C[SiH3]
1. C=C/C=C\O[SiH3]; ΔE = -13.3 kcal/mol
2. O/C=C\C=C/[SiH3]; ΔE = +7.3 kcal/mol
3. C1=CO[SiH2]CC1; ΔE = -38.0 kcal/mol
4. C1=CC[SiH2]OC1; ΔE = -35.0 kcal/mol
5. O/C=C\C1C[SiH2]1; ΔE = +18.3 kcal/mol